Easiest reactions found, calculated (electronic energies, gas phase; closed-shell steps only; from a machine-learned potential)

reactant: CC1N(C)CC(=O)N1C
product: C=CN(C)C(=O)CNC
reaction energy: 75 ± 3 kJ/mol
barrier: 284 ± 3 kJ/mol

reactant: CC1N(C)CC(=O)N1C
product: C=NC(C)N(C)C(=C)O
reaction energy: 143 ± 3 kJ/mol
barrier: 355 ± 3 kJ/mol

reactant: CC1N(C)CC(=O)N1C
product: C/N=C/N(C)CC(C)=O
reaction energy: 81 ± 3 kJ/mol
barrier: 363 ± 3 kJ/mol

reactant: O=C1CCN=CC1=S
product: O=C1CC=NC=C1S
reaction energy: -37 ± 2 kJ/mol
barrier: 236 ± 2 kJ/mol

reactant: O=C1CCN=CC1=S
product: O=C1CC=[N+]=CC1[S-]
reaction energy: 185 ± 9 kJ/mol
barrier: 245 ± 9 kJ/mol

reactant: O=C1CCN=CC1=S
product: C=C/N=C\C(S)=C=O
reaction energy: 87 ± 2 kJ/mol
barrier: 281 ± 2 kJ/mol

reactant: O=C1CCN=CC1=S
product: OC1=CCN=CC1=S
reaction energy: -32 ± 2 kJ/mol
barrier: 281 ± 2 kJ/mol

reactant: O=C1CCN=CC1=S
product: O=C1CCN=C=C1S
reaction energy: 127 ± 2 kJ/mol
barrier: 293 ± 9 kJ/mol

reactant: O=C1CCN=CC1=S
product: C=C/N=C\C(=S)C=O
reaction energy: 115 ± 2 kJ/mol
barrier: 304 ± 2 kJ/mol

reactant: O=C1CCN=CC1=S
product: OC1=C([S-])C=[N+]=CC1
reaction energy: 118 ± 9 kJ/mol
barrier: 321 ± 2 kJ/mol

reactant: O=C1CCN=CC1=S
product: O=C1CC[NH+]=C=C1[S-]
reaction energy: 133 ± 2 kJ/mol
barrier: 341 ± 2 kJ/mol

reactant: O=C1CCN=CC1=S
product: O[C@]12C[C@H]1N=CC2=S
reaction energy: 66 ± 2 kJ/mol
barrier: 537 ± 2 kJ/mol

reactant: CC#CCC1(N)CCSC1
product: C/C=C1\CC2(CCSC2)N1
reaction energy: -22 ± 3 kJ/mol
barrier: 329 ± 3 kJ/mol

reactant: CC#CCC1(N)CCSC1
product: CC#CC/C(N)=C/CSC
reaction energy: 62 ± 3 kJ/mol
barrier: 342 ± 3 kJ/mol

reactant: CC#CCC1(N)CCSC1
product: CC#CCC(=N)CCSC
reaction energy: 62 ± 3 kJ/mol
barrier: 408 ± 3 kJ/mol